Calculated reactions and barriers (electronic energies, gas phase; products apart; closed-shell steps only; from a machine-learned potential)

CC[C@H:2]1[CH2:1][C@@H:3]1/C=[CH:4]/C(C)C>>CC[C:2](=[CH2:1])/[CH:3]=C\[CH2:4]C(C)C
broken C1–C3, C2–H5; formed C4–H5
barrier 2.85 ± 0.09 eV, reaction energy -0.29 ± 0.02 eV

CC(C)/C=C/[C@H]1[CH2:1][C@@H:2]1[CH2:3]C>>CC(C)/C=C/C([CH3:1])/[CH:2]=[CH:3]/C
broken C1–C2, C3–H4; formed C1–H4
barrier 3.47 ± 0.09 eV, reaction energy -0.28 ± 0.02 eV

COC([C@H:2]1[CH2:1][C@@H:3]1/C=C/C1CC1)=[O:4]>>CO/C(=[CH:2]/[CH:1]=[CH:3]/C=C/C1CC1)[OH:4]
broken C1–H5, C2–C3; formed O4–H5
barrier 2.82 ± 0.02 eV, reaction energy 0.72 ± 0.02 eV

C=C/[CH:4]=C/[C@@H:3]1[CH2:1][C@H:2]1CCl>>C=C[CH2:4]/C=[CH:3]\[C:2](CCl)=[CH2:1]
broken C1–C3, C2–H5; formed C4–H5
barrier 2.56 ± 0.09 eV, reaction energy -0.04 ± 0.03 eV

ClC[C@@H:1]1C[C@H]1/[CH:2]=C/C=[CH2:3]>>ClC[C@:1]12C[C@H]1[C@H:2]2/C=C\[CH3:3]
broken C1–H4; formed C1–C2, C3–H4
barrier 3.25 ± 0.03 eV, reaction energy 0.91 ± 0.03 eV

ClC[C@@H]1C[C@H:1]1/C=C/C=[CH2:2]>>ClCC1C/[C:1]1=C\C=C/[CH3:2]
broken C1–H3; formed C2–H3
barrier 3.42 ± 0.03 eV, reaction energy 0.40 ± 0.03 eV

ClC[C@H]1[C@H](/[CH:2]=C/C=[CH2:3])[CH2:1]1>>ClC[C@H]1[C@H]2[C@@H:1]1[C@@H:2]2/C=C\[CH3:3]
broken C1–H4; formed C1–C2, C3–H4
barrier 3.51 ± 0.03 eV, reaction energy 0.89 ± 0.03 eV

ClC[C@@H]1C[C@H:1]1/C=C/C=[CH2:2]>>ClCC1C/[C:1]1=C\C=C\[CH3:2]
broken C1–H3; formed C2–H3
barrier 4.00 ± 0.03 eV, reaction energy 0.35 ± 0.03 eV

C([C@H:3]1C[C@H:2]1C=[CH2:1])#[N:4]>>C1=[CH:3]C[CH:2]=C[CH2:1][N:4]=1
broken C2–C3; formed C1–N4
barrier 1.68 ± 0.02 eV, reaction energy 1.05 ± 0.02 eV

C=[CH:3][C@@H:2]1C[C@@H:1]1C#[N:4]>>C=[C:3]=[CH:2]C[CH:1]=C=[NH:4]
broken C1–C2, C3–H5; formed N4–H5
barrier 2.86 ± 0.02 eV, reaction energy 1.43 ± 0.02 eV

C=C[C@@H:3]1[CH2:1][C@@H:2]1C#N>>C=C[CH2:3][C:2](C#N)=[CH2:1]
broken C1–C3, C2–H4; formed C3–H4
barrier 2.87 ± 0.09 eV, reaction energy -0.22 ± 0.02 eV

C=C[C@@H]1C[C@@H:1]1C#[N:2]>>C=CC1C[C:1]1=C=[NH:2]
broken C1–H3; formed N2–H3
barrier 4.53 ± 0.02 eV, reaction energy 1.57 ± 0.02 eV

FC(F)(F)O/[CH:4]=C/[C@H:3]1[CH2:1][C@@H:2]1Cl>>FC(F)(F)O[CH2:4]/C=[CH:3]\[CH:1]=[CH:2]\Cl
broken C1–H5, C2–C3; formed C4–H5
barrier 2.56 ± 0.09 eV, reaction energy -0.42 ± 0.03 eV

FC(F)(F)O/C=C/[C@H:3]1[CH2:1][C@@H:2]1Cl>>FC(F)(F)O/C=C/[C:3](=[CH2:1])[CH2:2]Cl
broken C1–C2, C3–H4; formed C2–H4
barrier 3.22 ± 0.03 eV, reaction energy -0.48 ± 0.03 eV

C([C@H:2]1C[C@@H:1]1Oc1ccccc1)=[CH2:3]>>C(=[CH:2]/C[C:1]Oc1ccccc1)/[CH3:3]
broken C1–C2, C1–H4; formed C3–H4
barrier 2.77 ± 0.02 eV, reaction energy 1.62 ± 0.02 eV

C=C[C@H:3]1[CH2:1][C@@H:2]1Oc1ccccc1>>C=C/[CH:3]=[CH:1]/[CH2:2]Oc1ccccc1
broken C1–H4, C2–C3; formed C2–H4
barrier 2.82 ± 0.02 eV, reaction energy -0.35 ± 0.02 eV

ClC[C@H:1]1C[C@@H:2]1/C=C\[SH:3]>>ClC[CH2:1]C/[CH:2]=C/C=[S:3]
broken C1–C2, S3–H4; formed C1–H4
barrier 1.62 ± 0.02 eV, reaction energy -0.48 ± 0.02 eV

ClC[C@H]1[CH2:1][C@@H:2]1/C=C\[SH:3]>>ClCC([CH3:1])/[CH:2]=C/C=[S:3]
broken C1–C2, S3–H4; formed C1–H4
barrier 1.65 ± 0.02 eV, reaction energy -0.51 ± 0.02 eV

ClC[C@H:1]1C[C@@H:2]1/C=C\[SH:3]>>ClC[CH2:1]C/[CH:2]=C\C=[S:3]
broken C1–C2, S3–H4; formed C1–H4
barrier 2.27 ± 0.09 eV, reaction energy -0.41 ± 0.03 eV

ClC[C@H]1[CH2:1][C@@H:2]1/C=C\[SH:3]>>ClCC([CH3:1])/[CH:2]=C\C=[S:3]
broken C1–C2, S3–H4; formed C1–H4
barrier 2.36 ± 0.09 eV, reaction energy -0.43 ± 0.02 eV

S/[CH:4]=C\[C@H:3]1[CH2:1][C@@H:2]1CCl>>S[CH2:4]/C=[CH:3]\[C:2](CCl)=[CH2:1]
broken C1–C3, C2–H5; formed C4–H5
barrier 2.51 ± 0.09 eV, reaction energy -0.22 ± 0.02 eV

ClC[C@H:2]1[CH2:1][C@@H:3]1/C=C\[SH:4]>>C(C=[S:4])=[CH2:3].ClC[CH:2]=[CH2:1]
broken C1–C3, C2–C3, S4–H5; formed C3–H5
barrier 2.56 ± 0.02 eV, reaction energy 0.72 ± 0.02 eV

CN(C)[C@H:2]1[CH2:1][C@H:3]1/C=[CH:4]\CF>>CN(C)/[CH:2]=[CH:1]/[CH:3]=C\[CH2:4]CF
broken C1–H5, C2–C3; formed C4–H5
barrier 2.36 ± 0.09 eV, reaction energy -0.65 ± 0.03 eV

CN(C)[C@H:2]1[CH2:1][C@H:3]1/C=C\CF>>CN(C)[CH2:2]/[CH:1]=[CH:3]\C=C/CF
broken C1–H4, C2–C3; formed C2–H4
barrier 2.46 ± 0.03 eV, reaction energy -0.22 ± 0.03 eV

CN(C)[C@H]1[CH2:1][C@H:2]1/C=C\[CH2:3]F>>CN(C)C([CH3:1])/[CH:2]=C/C=[CH:3]/F
broken C1–C2, C3–H4; formed C1–H4
barrier 2.75 ± 0.03 eV, reaction energy -0.39 ± 0.03 eV

CN(C)[C@H:2]1[CH2:1][C@H:3]1/C=C\CF>>CN(C)/[C:2]([CH3:1])=[CH:3]\C=C/CF
broken C1–C3, C2–H4; formed C1–H4
barrier 2.78 ± 0.09 eV, reaction energy -0.43 ± 0.03 eV

CN(C)[C@H]1[CH2:1][C@H:2]1/[CH:3]=C\CF>>CN(C)C([CH3:1])[CH:2]=[C:3]=CCF
broken C1–C2, C3–H4; formed C1–H4
barrier 2.84 ± 0.03 eV, reaction energy 0.27 ± 0.03 eV

CN([C@H]1C[C@H]1/[CH:1]=[CH:2]\CF)[CH3:3]>>CN1[C@H]2C[C@H]2[CH2:1][C@H:2](CF)[CH2:3]1
broken C3–H4; formed C1–H4, C2–C3
barrier 4.17 ± 0.03 eV, reaction energy -0.77 ± 0.03 eV